Lowest calculated barriers found (gas phase, electronic energies; reactants and products apart; machine-learned potential, ±0.8 kcal/mol)

{"reactant": "C=C1CNC(Cl)(OC)C1", "reactions_kcal_mol": [{"product": "C=C1CN=C(OC)C1.Cl", "barrier": 12, "reaction_energy": 6, "type": "loss of hydrogen chloride"}, {"product": "C=C(COC)CC(=N)Cl", "barrier": 78, "reaction_energy": 12}, {"product": "CO[C@@]1(Cl)C[C@]2(C)CN21", "barrier": 86, "reaction_energy": 26}]}

* * *

{"reactant": "C=C1C[Si]1(C)Cl.C=NC1CC=N1", "reactions_kcal_mol": [{"product": "C[Si@@]1(Cl)C[C@@H]1CC/N=C1/CC=N1", "barrier": 23, "reaction_energy": -37, "type": "addition"}, {"product": "C[C@@]1(C/N=C2/CC=N2)C[Si@@]1(C)Cl", "barrier": 24, "reaction_energy": -39, "type": "addition"}, {"product": "C=NC1=N[C@@H](C[C@H]2C[Si@@]2(C)Cl)C1", "barrier": 26, "reaction_energy": -38, "type": "addition"}, {"product": "CN(CC1=C[Si@@]1(C)Cl)[C@H]1CC=N1", "barrier": 46, "reaction_energy": -22, "type": "addition"}]}

* * *

{"reactant": "BrC#CSC1=C=NO[SiH2]C1", "reactions_kcal_mol": [{"product": "C=C(C#N)SC#CBr.O=[SiH2]", "barrier": 1, "reaction_energy": -29, "type": "retro-[4+2] cycloaddition"}]}